Calculated reaction energies (electronic energies, gas phase; products apart; machine-learned potential, ±0.03 eV)

{"reactant": "C=C(C)B(C)C(=C)O", "reactions_ev": [{"product": "C[B-]1=C(C)CCC1=[OH+]", "reaction_energy": -0.15, "type": "ring closure (ring of 5)"}, {"product": "C=[B-](C(=C)C)C(C)=[OH+]", "reaction_energy": 0.85, "type": "[1,4] hydrogen shift"}]}


{"reactant": "CCC(=CC[SiH3])CC", "reactions_ev": [{"product": "C=CC([SiH3])(CC)CC", "reaction_energy": 0.23, "type": "[1,3] shift of a group"}, {"product": "CCC(CC)C1C[SiH2]1", "reaction_energy": 0.54}, {"product": "C=C/C(=C\\C)CC.[SiH4]", "reaction_energy": 1.24}, {"product": "CCC(=C[SiH2]C)CC", "reaction_energy": -0.43}]}


{"reactant": "CN1[C@@H]2C[C@@]1(C)CC=N2", "reactions_ev": [{"product": "C=NC1(C)CC=NCC1", "reaction_energy": -0.32}, {"product": "C=C/N=C\\C/C(C)=N/C", "reaction_energy": 0.38}, {"product": "CNC1(C)C=CN=CC1", "reaction_energy": -0.24}]}


{"reactant": "CC(O)N(CO)CC#N", "reactions_ev": [{"product": "CC=O.N#CCNCO", "reaction_energy": 0.6, "type": "loss of acetaldehyde"}, {"product": "C=O.CC(O)NCC#N", "reaction_energy": 0.79, "type": "loss of formaldehyde"}, {"product": "CC(O)N1COC(=N)C1", "reaction_energy": -0.17}, {"product": "C=C=N.CC(O)/N=C/O", "reaction_energy": 1.16}, {"product": "CC1OC(=N)CN1CO", "reaction_energy": -0.15}, {"product": "C/C(O)=N\\CO.C=C=N", "reaction_energy": 1.16}, {"product": "CC1(O)N[C]CN1CO", "reaction_energy": 1.23}]}


{"reactant": "C=C[C@@H](C)[C@](N)(CC)SN=O", "reactions_ev": [{"product": "C/C=C/C.CCC(=N)SN=O", "reaction_energy": 0.73}, {"product": "C=C[C@@H](C)[C@@](N)(S)CCN=O", "reaction_energy": 0.35}]}


{"reactant": "C=C[C@@]1(SN)C[C@H]1C", "reactions_ev": [{"product": "C=CC/C(=C\\C)SN", "reaction_energy": -0.22}, {"product": "C=C=C(CCC)SN", "reaction_energy": 0.23}, {"product": "C=C=C(SN)C(C)C", "reaction_energy": 0.28}, {"product": "C=C[C-]([S+]=N)C(C)C", "reaction_energy": 0.32}, {"product": "C[C@@H]1C[C@@]12SN[C@@H]2C", "reaction_energy": 0.39}]}


{"reactant": "N#COC(F)(CF)C1=NC1", "reactions_ev": [{"product": "F/C=C(\\F)C1=NC1.N=C=O", "reaction_energy": -0.43, "type": "loss of isocyanic acid"}, {"product": "O=C=NC(F)(CF)C1=NC1", "reaction_energy": -1.23, "type": "[1,3] shift of a group"}, {"product": "N=C1O[C@@](F)(CF)[C@@]12C=N2", "reaction_energy": -0.5}, {"product": "N=C1O[C@@](F)(CF)[C@]12C=N2", "reaction_energy": -0.5}, {"product": "F/C=C(\\F)C1=NC1.N#CO", "reaction_energy": 0.64}, {"product": "[C-]#[N+]CC(F)(CF)OC#N", "reaction_energy": -1.01}, {"product": "F.N#CO/C(=C\\F)C1=NC1", "reaction_energy": 0.66, "type": "loss of hydrogen fluoride"}, {"product": "N#CF.O=C(CF)C1=NC1", "reaction_energy": 0.77}, {"product": "N=C1OC(F)(CF)C2=CN12", "reaction_energy": 1.01}]}


{"reactant": "CB[C@@](C)([SiH3])C#C[C@@H](C)CN", "reactions_ev": [{"product": "C=N.CBC(C)([SiH3])C=C=CC", "reaction_energy": 1.1}, {"product": "C=N.CBC(C)([SiH3])C#CCC", "reaction_energy": 0.97}]}